Calculated reaction energies (gas phase, no zero-point energy; products apart; machine-learned potential, ±3 kJ/mol)

{"reactant": "N#CC(=O)C(=O)N1SC1F", "reactions_kj_mol": [{"product": "N#CC(=O)C(=O)S/N=C/F", "reaction_energy": -54}, {"product": "N#CC(=O)C(=O)/N=C(/F)S", "reaction_energy": -105}, {"product": "C1=NS1.N#CC(=O)C(=O)F", "reaction_energy": 97}]}